Easiest computed reactions found for CSC(=O)CN(C)C, by partner (gas phase, electronic energies; reactants and products apart; closed-shell steps only; machine-learned potential, ±0.8 kcal/mol)

- hydrogen chloride → CSC(O)(Cl)CN(C)C (barrier 22.6 kcal/mol, reaction energy +0.9 kcal/mol)
- dimethylamine → CSC(O)(CN(C)C)N(C)C (barrier 38.0 kcal/mol, reaction energy -1.0 kcal/mol)
- vinyl alcohol → CSC(CN(C)C)OCC=O (barrier 60.4 kcal/mol, reaction energy +3.2 kcal/mol)
- hydrazine → CN(C)CC(=O)NN.CS (barrier 32.9 kcal/mol, reaction energy -9.6 kcal/mol)
- trimethylphosphine → CN(C)CC=O.CSCP(C)C (barrier 86.2 kcal/mol, reaction energy +15.8 kcal/mol)
- ethanol → CCOC(O)(CN(C)C)SC (barrier 40.4 kcal/mol, reaction energy -1.0 kcal/mol)